Computed reactions, easiest found (gas phase, electronic energies; relative to the pair in contact; products in contact; machine-learned potential)

product, barrier, reaction energy (kcal/mol)

From CO.[C-]#CSC
CO/C=[C-]\SC	24.0 ± 0.4	-2.3 ± 0.4  (addition)
CC#CSC.[OH-]	82.0 ± 0.5	2.5 ± 0.4  (substitution at carbon)
From C=[N+]([O-])[O-].O=CC1CO1
O=CC([O-])CC[N+](=O)[O-]	16.5 ± 0.6	-29.0 ± 0.6
O=CC(C[O-])C[N+](=O)[O-]	16.9 ± 0.7	-23.0 ± 0.6
C=[N+]([O-])OCC([O-])C=O	18.0 ± 0.6	-1.1 ± 0.6
C=[N+]([O-])OC(C=O)C[O-]	21.2 ± 0.7	6.4 ± 0.6
O=[N+]([O-])COC/C=C/[O-]	27.9 ± 0.6	-22.8 ± 0.6
C=[N+]([O-])O.O=C/C=C/[O-]	48.0 ± 2.1	-24.9 ± 0.6
C=C([O-])C=O.C=[N+]([O-])O	48.9 ± 2.1	-15.8 ± 0.6